Loss of ethylene, calculated (gas phase, no zero-point energy; products apart; closed-shell steps only; machine-learned potential)

(barrier, reaction energy; kcal/mol)
- CCC(C)(F)N=S → C/C(F)=N/S.C=C: 38.8 ± 2.1, 6.9 ± 2.1
- CCC(C)(F)N=S → C/C(F)=N\S.C=C: 39.0 ± 2.1, 9.7 ± 2.1
- C=CC(O)(C#CONC)CC → C=C.C=CC(O)=C=CONC: 54.5 ± 0.8, 10.9 ± 0.8
- CCOC(F)(Cl)CN → C=C.NCC(O)(F)Cl: 69.7 ± 0.6, 18.2 ± 0.6
- C=CC1(C)CCNC1 → C=C.CC1=CNCC1: 76.9 ± 0.6, 20.1 ± 0.6
- CCC[SiH2]N=C=O → C=C.C[SiH2]N=C=O: 110.6 ± 0.6, 23.2 ± 0.5